Calculated reactions (gas phase, no zero-point energy; ±0.5 kcal/mol)

From OCOC#CNO

| product | barrier (kcal/mol) |
|---|---|
| C=O.O=C=CNO | 23 |
| C=O.N=C=C=O.O | 30 |
| C=O.OC#CNO | 50 |